Computed reactions, easiest found (gas phase, no zero-point energy; closed-shell steps only)

reaction, barrier, reaction energy (kcal/mol)
N#Cc1ccc(CCCC2CC2)cc1 -> C=CCCCCc1ccc(C#N)cc1 | 71.5 ± 2.2 | -5.4 ± 1.0
FC=C=CBr -> C#CC(F)Br | 51.5 ± 0.4 | 0.1 ± 0.4
FC=C=CBr -> FC1C=C1Br | 64.5 ± 2.0 | 9.8 ± 0.3
FC=C=CBr -> FC1=CC1Br | 81.7 ± 2.0 | 16.1 ± 0.4
FC=C=CBr -> FCC#CBr | 86.1 ± 0.3 | 4.2 ± 0.4